Calculated reactions (gas phase, no zero-point energy; products apart; closed-shell steps only; ±0.7 kcal/mol)

CC/[CH:1]=N/[N:2](C)C>>CC/[C-:1]=N/[NH+:2](C)C
broken C1-H3; formed N2-H3
barrier 51.4 kcal/mol, reaction energy 44.0 kcal/mol

---

C#[C:1][CH:2](/C(C)=N/CC)[NH:3]C>>C#[CH:1].CC/N=C(C)/[CH:2]=[N:3]\C
broken C1-C2, N3-H4; formed C1-H4
barrier 70.5 kcal/mol, reaction energy 23.5 kcal/mol

C#C[CH:1]([NH:2]C)/[C:3](=N/CC)[CH3:4]>>C#C[CH-:1][NH2+:2]C.CCN=[C:3]=[CH2:4]
broken C1-C3, C4-H5; formed N2-H5
barrier 82.0 kcal/mol, reaction energy 81.0 kcal/mol